Lowest calculated barriers found (electronic energies, gas phase; products apart; from a machine-learned potential, ±0.6 kcal/mol)

product, barrier, reaction energy (kcal/mol)

# CC(C)C(N)OC(=O)O
CC(C)C=N.O=C(O)O	20	+18
CC(C)C1NC(O)(O)O1	67	+28
CC(C)=CN.O=C(O)O	81	+19

---

# O=C=C(O)C(=O)NP
O=C=C(O)/C(O)=N\P	46	+15  ([1,3] hydrogen shift)
O=C=C([O-])/C(O)=[NH+]/P	51	+30
O=CC(=O)NP.[C-]#[O+]	62	-11  (loss of carbon monoxide)
O=C1C(O)C(=O)N1P	63	-10